Partners for CCOS(C)(=O)=O: lowest calculated barriers found (gas phase, no zero-point energy; relative to separate molecules; machine-learned potential, ±3 kJ/mol)

| partner | products | barrier (kJ/mol) | reaction energy (kJ/mol) |
|---|---|---|---|
| silane | CCO[SH](C)(=O)O[SiH3] | 177 | 110 |
| dimethylborane | CCO[SH](C)(=O)OB(C)C | 101 | 34 |
| methyl vinyl ether | C=S(=O)(OCC)OC(C)OC | 221 | 112 |
| formonitrile oxide | CCOS1(C)(=O)OC=NO1 | 153 | 21 |
| dimethylamine | CCOS(C)(=O)(O)N(C)C | 217 | 197 |
| ethanol | CCOS(C)(=O)(O)OCC | 193 | 155 |